Calculated reactions (gas phase, electronic energies; machine-learned potential, ±3 kJ/mol)

reactant: C[BH-:1]([CH3:2])[NH+:3]1C2C(F)C2[O:4]1
product: C[BH:1][N:3]([C@H]1[C@@H](F)[C@H]1[OH:4])[CH3:2]
bonds: broken B1–C2, N3–O4, N3–H5; formed C2–N3, O4–H5
barrier: 71 kJ/mol
reaction energy: -326 kJ/mol

reactant: C[BH-:1](C)[NH+:2]1C2C(F)C2[O:3]1
product: C[B:1](C)[NH:2][C@H]1[C@@H](F)[C@H]1[OH:3]
bonds: broken B1–H4, N2–O3, N2–H5; formed H4–N2, O3–H5
barrier: 80 kJ/mol
reaction energy: -401 kJ/mol